Easiest reactions found, calculated (gas phase, no zero-point energy; products apart; machine-learned potential, ±0.6 kcal/mol)

C#C[C@@H]1CP[C@@H](O)O1
- C#CC(O)CPC=O: ΔE = +6.8 kcal/mol; barrier 46.6 kcal/mol
- C#CC1CP=CO1.O: ΔE = +10.8 kcal/mol; barrier 53.2 kcal/mol
- C=C=CCPC(=O)O: ΔE = -19.5 kcal/mol; barrier 53.7 kcal/mol
- C#CC(O)C/P=C/O: ΔE = +12.8 kcal/mol; barrier 57.7 kcal/mol
- C#CC(CP)OC=O: ΔE = -2.8 kcal/mol; barrier 74.0 kcal/mol